Lowest calculated barriers found (electronic energies, gas phase; products apart; closed-shell steps only)

Start: O=NOCCCCO
* N=O.O=CCCCO, energy change 10.8 ± 2.1 kcal/mol, activation energy 42.5 ± 0.6 kcal/mol
* O=NC(O)CCCO, energy change -9.9 ± 0.6 kcal/mol, activation energy 55.4 ± 2.1 kcal/mol
* C=CCCO.O=NO, energy change 15.6 ± 0.6 kcal/mol, activation energy 56.2 ± 0.6 kcal/mol
* O=NC(CO)CCO, energy change -4.8 ± 0.6 kcal/mol, activation energy 68.1 ± 0.6 kcal/mol
* C=CCCON=O.O, energy change 11.8 ± 0.6 kcal/mol, activation energy 71.5 ± 0.6 kcal/mol
* C=O.CCCON=O, energy change 17.8 ± 0.6 kcal/mol, activation energy 93.8 ± 0.6 kcal/mol


Start: CC/C(C)=C(\C)N(C)CC
* C=C.CCC(C)/C(C)=N/C, energy change 14.1 ± 0.7 kcal/mol, activation energy 52.2 ± 0.7 kcal/mol
* C.C=C(C)C(=C)N(C)CC, energy change 15.8 ± 0.7 kcal/mol, activation energy 79.4 ± 2.1 kcal/mol